Calculated reactions, lowest barriers found (gas phase, no zero-point energy; products apart; from a machine-learned potential)

reactant: C#C[C@H]1O[C@@H]1[C@@](C)(P)OC
product: C#C[C@H]1O[C@@H]1C(C)=P.CO
reaction energy: 15 ± 1 kcal/mol
barrier: 49 ± 1 kcal/mol

reactant: C#C[C@H]1O[C@@H]1[C@@](C)(P)OC
product: C#CCC(=O)C(C)(P)OC
reaction energy: -26 ± 1 kcal/mol
barrier: 55 ± 2 kcal/mol

reactant: C#C[C@H]1O[C@@H]1[C@@](C)(P)OC
product: C#CC(/C=C(\C)OC)OP
reaction energy: -19 ± 1 kcal/mol
barrier: 59 ± 1 kcal/mol